Lowest calculated barriers found (gas phase, electronic energies; products apart; closed-shell steps only)

N#CCCC(=S)OCN
  N#CC/C=C(/S)OCN   Ea = 248 ± 3 kJ/mol, reaction energy 72 ± 3 kJ/mol  ([1,3] hydrogen shift)
  C=C=NSC(=C)OCN   Ea = 268 ± 3 kJ/mol, reaction energy 218 ± 3 kJ/mol  ([3,3] sigmatropic shift)
  N=C=CCC(=S)OCN   Ea = 428 ± 3 kJ/mol, reaction energy 126 ± 3 kJ/mol

C=C(C)COC(=S)Cc1ccco1
  C=C(C)C=O.S=CCc1ccco1   Ea = 301 ± 4 kJ/mol, reaction energy 80 ± 4 kJ/mol

CS(=O)COC(=S)CCO
  [CH2-][S+]1COC(S)(CCO)O1   Ea = 184 ± 3 kJ/mol, reaction energy 80 ± 3 kJ/mol
  C=C(S)OCS(C)=O.C=O   Ea = 185 ± 3 kJ/mol, reaction energy 139 ± 3 kJ/mol  (loss of formaldehyde)
  CS(=O)CSC(=O)CCO   Ea = 216 ± 3 kJ/mol, reaction energy -69 ± 3 kJ/mol  ([1,3] shift of a group)
  [CH2-][S+](O)COC(=S)CCO   Ea = 217 ± 3 kJ/mol, reaction energy 99 ± 3 kJ/mol  ([1,3] hydrogen shift)
  C[S+](O)[CH-]OC(=S)CCO   Ea = 219 ± 3 kJ/mol, reaction energy 117 ± 3 kJ/mol  ([1,3] hydrogen shift)
  CS(=O)CO/C(S)=C/CO   Ea = 271 ± 3 kJ/mol, reaction energy 63 ± 3 kJ/mol  ([1,3] hydrogen shift)
  CS(=O)CO.OCC=C=S   Ea = 335 ± 3 kJ/mol, reaction energy 113 ± 3 kJ/mol

CC(=O)CCOC(=S)CC1CC1
  CC1=CCOC(S)(CC2CC2)O1   Ea = 166 ± 4 kJ/mol, reaction energy 39 ± 4 kJ/mol
  C=CC(C)=O.O=C(S)CC1CC1   Ea = 180 ± 4 kJ/mol, reaction energy 58 ± 4 kJ/mol
  CC(=O)CC=O.S=CCC1CC1   Ea = 319 ± 4 kJ/mol, reaction energy 107 ± 4 kJ/mol
  C/C=C/CC(=S)OCCC(C)=O   Ea = 333 ± 9 kJ/mol, reaction energy -28 ± 4 kJ/mol
  C=C=O.CCOC(=S)CC1CC1   Ea = 390 ± 4 kJ/mol, reaction energy 116 ± 4 kJ/mol  (loss of ketene)

COC(=S)CB(O)O
  C=C(OC)SB(O)O   Ea = 144 ± 2 kJ/mol, reaction energy 15 ± 2 kJ/mol  ([1,3] shift of a group)
  C=C=S.COB(O)O   Ea = 177 ± 2 kJ/mol, reaction energy 31 ± 2 kJ/mol
  C=C(S)OC.O=BO   Ea = 182 ± 2 kJ/mol, reaction energy 181 ± 2 kJ/mol
  COC(=[SH+])C=[B-](O)O   Ea = 241 ± 2 kJ/mol, reaction energy 67 ± 2 kJ/mol  ([1,3] hydrogen shift)

OCC(=S)OCBr
  O=C(CO)SCBr   Ea = 221 ± 2 kJ/mol, reaction energy -48 ± 2 kJ/mol  ([1,3] shift of a group)
  SC1(OCBr)CO1   Ea = 236 ± 2 kJ/mol, reaction energy 104 ± 2 kJ/mol
  C=O.OCC(=S)Br   Ea = 239 ± 2 kJ/mol, reaction energy 106 ± 2 kJ/mol  (loss of formaldehyde)
  O/C=C(/S)OCBr   Ea = 271 ± 2 kJ/mol, reaction energy 58 ± 2 kJ/mol  ([1,3] hydrogen shift)
  OCBr.S=C1CO1   Ea = 293 ± 2 kJ/mol, reaction energy 157 ± 2 kJ/mol

CC#CCOC(=S)CCC
  C=C=C(C)SC(=O)CCC   Ea = 138 ± 3 kJ/mol, reaction energy -52 ± 3 kJ/mol  ([3,3] sigmatropic shift)
  C=C=C(C)OC(=S)CCC   Ea = 270 ± 3 kJ/mol, reaction energy 12 ± 3 kJ/mol  ([1,3] shift of a group)
  CC#C/C=[O+]\C([S-])CCC   Ea = 306 ± 3 kJ/mol, reaction energy 246 ± 9 kJ/mol  ([1,3] hydrogen shift)

CC(=O)CCC(=S)OCS
  C=S.CC(=O)CCC(=O)S   Ea = 119 ± 3 kJ/mol, reaction energy 60 ± 3 kJ/mol
  CC1(O)CC=C(OCS)S1   Ea = 186 ± 3 kJ/mol, reaction energy 43 ± 3 kJ/mol
  CC1=CCC(S)(OCS)O1   Ea = 219 ± 3 kJ/mol, reaction energy 58 ± 3 kJ/mol
  C=S.CC(=O)CCC(O)=S   Ea = 228 ± 3 kJ/mol, reaction energy 68 ± 3 kJ/mol